Lowest calculated barriers found (gas phase, electronic energies; relative to separate molecules; products apart, ions in contact; closed-shell steps only)

**C=C(OC)C(C)(C)OC**

| product | barrier (kJ/mol) | reaction energy (kJ/mol) | kind |
|---|---|---|---|
| C=O.COC(C)=C(C)C | 215 ± 2 | 58 ± 2 | loss of formaldehyde |
| COCC(OC)=C(C)C | 292 ± 2 | 30 ± 2 | [1,3] shift of a group |
| C#CC(C)(C)OC.CO | 332 ± 2 | 146 ± 2 | loss of methanol |
| CCC1(OC)OC1(C)C | 342 ± 2 | -23 ± 2 |  |
| COC(C)(C)C1CCO1 | 356 ± 2 | 20 ± 2 |  |
| C#COC.COC(C)C | 431 ± 8 | 211 ± 2 |  |
| C=CC(C)(C)OC.C=O | 434 ± 2 | 67 ± 2 | loss of formaldehyde |


**C=C(C)SCBr.C=NC(=S)C=N**

| product | barrier (kJ/mol) | reaction energy (kJ/mol) | kind |
|---|---|---|---|
| CC1(SCBr)CCN=C(C=N)S1 | 48 ± 4 | -179 ± 4 | [4+2] cycloaddition |
| C=NC(=C=N)SC(C)(C)SCBr | 169 ± 4 | -38 ± 4 | addition |
| C=C(C)SC(Br)C/N=C(\S)C=N | 169 ± 4 | -100 ± 4 | addition |
| C=C(CC/N=C(\S)C=N)SCBr | 179 ± 4 | -109 ± 4 | addition |


**C1=CCCCC=1.CC(F)C=C=N**

| product | barrier (kJ/mol) | reaction energy (kJ/mol) | kind |
|---|---|---|---|
| C[C@@H](F)[C@@H](C#N)C1=CCCCC1 | 32 ± 4 | -383 ± 4 | addition |


**CN[C@@](C)(Cl)[C@H](C)CCl**

| product | barrier (kJ/mol) | reaction energy (kJ/mol) | kind |
|---|---|---|---|
| C/[NH+]=C(\C)C(C)CCl.[Cl-] | 70 ± 3 | 21 ± 3 | dissociation |
| C=C(NC)C(C)CCl.Cl | 93 ± 3 | 78 ± 3 | loss of hydrogen chloride |
| CN/C(C)=C(/C)CCl.Cl | 103 ± 3 | 83 ± 3 | loss of hydrogen chloride |
| C/C(Cl)=C(/C)CCl.CN | 312 ± 3 | 98 ± 3 | loss of methylamine |
| C=C(Cl)C(C)CCl.CN | 313 ± 3 | 106 ± 3 | loss of methylamine |
| [CH2-][NH2+][C@@](C)(Cl)[C@H](C)CCl | 378 ± 3 | 287 ± 3 | [1,2] hydrogen shift |


**O=CC1=CCCC/C1=C(/O)F**

| product | barrier (kJ/mol) | reaction energy (kJ/mol) | kind |
|---|---|---|---|
| O=C(F)[C@@]12CCCC=C1[C@H]2O | 140 ± 3 | 115 ± 3 |  |
| O=CC1=CCCCC1C(=O)F | 145 ± 3 | -60 ± 3 |  |
| F.O=C=C1CCCC=C1C=O | 241 ± 3 | 51 ± 3 | loss of hydrogen fluoride |
| O=CC1=C(C(=O)F)CCCC1 | 287 ± 3 | -46 ± 3 | [1,5] hydrogen shift |


**CC(=N)C(=S)/N=C\N**

| product | barrier (kJ/mol) | reaction energy (kJ/mol) | kind |
|---|---|---|---|
| CC(=N)/C(S)=N/C=N | 76 ± 2 | 39 ± 2 | [1,5] hydrogen shift |
| CC#N.N/C=N\C=S | 409 ± 2 | 41 ± 2 |  |
| C.N#CC(=S)/N=C\N | 447 ± 2 | 50 ± 2 | loss of methane |


**CC1=CCNC1(C)C(N)=S**

| product | barrier (kJ/mol) | reaction energy (kJ/mol) | kind |
|---|---|---|---|
| C[C@@]12C=CN[C@]1(C)[C@]2(N)S | 233 ± 3 | 112 ± 3 |  |
| CC1=C(C)NCC1.N=C=S | 242 ± 3 | 76 ± 3 |  |
| C[C@@H]1C=CN[C@@]1(C)C(=N)S | 305 ± 9 | 49 ± 3 |  |
| C=C1[C@@H]2CN[C@@]1(C)[C@@H](N)S2 | 324 ± 3 | 50 ± 3 |  |
| CC1=CCNC1C.N=C=S | 376 ± 3 | 96 ± 3 |  |


**C/N=C\CC(C)C(C)C**

| product | barrier (kJ/mol) | reaction energy (kJ/mol) | kind |
|---|---|---|---|
| C=CNC.CC=C(C)C | 262 ± 3 | 84 ± 3 |  |
| C=CC(C)C.C=CNC | 267 ± 3 | 97 ± 3 |  |
| CN[C]CC(C)C(C)C | 335 ± 3 | 141 ± 3 | [1,2] hydrogen shift |